Lowest calculated barriers found (gas phase, electronic energies; reactants and products apart; closed-shell steps only; machine-learned potential)

C/C=C1\CCCCC(C)=N1
→ CCC1=NC(C)=CCCC1: activation energy 263 ± 3 kJ/mol; ΔE -5 ± 3 kJ/mol
→ C=CCC/C(C)=N\C=C\C: activation energy 359 ± 9 kJ/mol; ΔE 86 ± 3 kJ/mol
→ C=CC(=C)/N=C(/C)CCC: activation energy 371 ± 9 kJ/mol; ΔE 70 ± 3 kJ/mol
→ CC=C=N/C(C)=C/CCC: activation energy 452 ± 3 kJ/mol; ΔE 115 ± 3 kJ/mol

CC#CC[C@H]1O[C@@H](N)O1
→ CC#CCC=O.NC=O: activation energy 98 ± 3 kJ/mol; ΔE -40 ± 3 kJ/mol

CC1=C=C(O)CSC1N
→ CC1=CC(=O)CSC1N: activation energy 126 ± 3 kJ/mol; ΔE -179 ± 3 kJ/mol
→ CC(=C=C(O)CS)C=N: activation energy 136 ± 9 kJ/mol; ΔE -12 ± 3 kJ/mol
→ C=C(O)C#CC.NC=S: activation energy 157 ± 3 kJ/mol; ΔE 30 ± 3 kJ/mol
→ C/C(C#CO)=C\N.C=S: activation energy 160 ± 3 kJ/mol; ΔE 152 ± 3 kJ/mol
→ C/C(C#CO)=C/N.C=S: activation energy 165 ± 3 kJ/mol; ΔE 142 ± 3 kJ/mol

C1=NC2=C(CS2)O1
→ C=C1OC=NC1=S: activation energy 89 ± 9 kJ/mol; ΔE -102 ± 2 kJ/mol
→ [C-]1=[NH+]C2=C(CS2)O1: activation energy 305 ± 2 kJ/mol; ΔE 126 ± 2 kJ/mol
→ C1=C2OCN=C2S1: activation energy 369 ± 2 kJ/mol; ΔE 57 ± 2 kJ/mol

C=C(S)/C(O)=C/C
→ CC1CC(S)=C1O: activation energy 160 ± 2 kJ/mol; ΔE 18 ± 2 kJ/mol
→ C/C=C(\[O-])C(C)=[SH+]: activation energy 189 ± 2 kJ/mol; ΔE 119 ± 9 kJ/mol
→ C/C=C(\O)C(C)=S: activation energy 215 ± 2 kJ/mol; ΔE -48 ± 2 kJ/mol
→ C=C/C(O)=C(\C)S: activation energy 299 ± 2 kJ/mol; ΔE -13 ± 2 kJ/mol

C/C(O)=C/O[C@@H]1CC[C@@H](Br)C1
→ BrC1C=CCC1.CC(O)C=O: activation energy 187 ± 3 kJ/mol; ΔE 43 ± 3 kJ/mol
→ BrC1C=CCC1.CC(=O)CO: activation energy 197 ± 3 kJ/mol; ΔE 25 ± 3 kJ/mol
→ BrC1CC=CC1.CC(O)C=O: activation energy 229 ± 3 kJ/mol; ΔE 50 ± 3 kJ/mol
→ Br.C/C(O)=C/OC1CC=CC1: activation energy 241 ± 3 kJ/mol; ΔE 110 ± 3 kJ/mol
→ C=C=CO[C@@H]1CC[C@@H](Br)C1.O: activation energy 364 ± 3 kJ/mol; ΔE 137 ± 3 kJ/mol
→ C.O=C=CO[C@@H]1CC[C@@H](Br)C1: activation energy 411 ± 3 kJ/mol; ΔE 120 ± 3 kJ/mol

CCC1(N)CN(C)O1
→ CCC(=N)CN(C)O: activation energy 161 ± 3 kJ/mol; ΔE -24 ± 2 kJ/mol
→ C=NC.CCC(N)=O: activation energy 189 ± 9 kJ/mol; ΔE -164 ± 2 kJ/mol

CC(C)(C=C=O)PO
→ CC1(C)C(C=O)P1O: activation energy 136 ± 2 kJ/mol; ΔE -24 ± 2 kJ/mol
→ CC1(C)CC(=O)OP1: activation energy 174 ± 2 kJ/mol; ΔE -122 ± 2 kJ/mol
→ CC1(C)C=C(O)OP1: activation energy 192 ± 3 kJ/mol; ΔE -29 ± 2 kJ/mol
→ CC(C)=CC=O.O=P: activation energy 205 ± 2 kJ/mol; ΔE 97 ± 2 kJ/mol
→ CC1(C)CC(=O)P1O: activation energy 230 ± 2 kJ/mol; ΔE -38 ± 2 kJ/mol

CN1O[Si]1(C)O.CSC(C)(C)S
→ CNO[Si](C)([O-])[S+](C)C(C)(C)S: activation energy 114 ± 4 kJ/mol; ΔE -27 ± 4 kJ/mol
→ C=C(C)S.CS[Si](C)(O)N(C)O: activation energy 204 ± 4 kJ/mol; ΔE -17 ± 4 kJ/mol

C[C@@H]1C(N)=C2NOC[C@H]21
→ C[C@@H]1C(=[NH2+])C(=N)[C@H]1C[O-]: activation energy 65 ± 9 kJ/mol; ΔE 30 ± 9 kJ/mol
→ C[C@H]1[C@@H]2CON[C][C@]12N: activation energy 281 ± 9 kJ/mol; ΔE 40 ± 3 kJ/mol
→ CCC1CONC1=C=N: activation energy 388 ± 3 kJ/mol; ΔE -29 ± 3 kJ/mol

CSC(O)CO
→ CS.O=CCO: activation energy 201 ± 2 kJ/mol; ΔE 62 ± 2 kJ/mol
→ CS/C=C\O.O: activation energy 296 ± 2 kJ/mol; ΔE 34 ± 2 kJ/mol
→ CSCC(O)O: activation energy 302 ± 2 kJ/mol; ΔE -36 ± 2 kJ/mol
→ CS/C=C/O.O: activation energy 309 ± 2 kJ/mol; ΔE 50 ± 2 kJ/mol
→ C=C(O)SC.O: activation energy 319 ± 2 kJ/mol; ΔE 46 ± 2 kJ/mol
→ COCC(O)S: activation energy 340 ± 2 kJ/mol; ΔE 42 ± 2 kJ/mol
→ CSC(=O)CO.[H][H]: activation energy 375 ± 2 kJ/mol; ΔE 62 ± 2 kJ/mol
→ CSC(O)C=O.[H][H]: activation energy 396 ± 2 kJ/mol; ΔE 103 ± 2 kJ/mol

C#CC(CCN)/C(C)=C(\C)N
→ C=C1[C@@H](CCN)[C@]1(C)C(C)=N: activation energy 211 ± 3 kJ/mol; ΔE -3 ± 3 kJ/mol
→ C#C[C@@H]1CCN[C@]1(C)[C@H](C)N: activation energy 309 ± 3 kJ/mol; ΔE -30 ± 3 kJ/mol
→ C#C[C@@H](CCN)[C@H](C)C(C)=N: activation energy 321 ± 3 kJ/mol; ΔE -12 ± 3 kJ/mol